Loss of formaldehyde: 12 computed examples (gas phase, no zero-point energy; products apart; closed-shell steps only; machine-learned potential, ±0.6 kcal/mol)

(reaction energy, barrier; kcal/mol)
CON1C=C(O)N(C)NC1C | C=O.C[C@H]1N=C[C@@H](O)N(C)N1 | -19.1 | 31.9
CC[C@H](O)C(=O)[C@](C)(N)CO | C=O.CCC(O)/C(O)=C(/C)N | 31.5 | 38.2
CO[C@H]1C(Cl)=C(Cl)C[C@@H]1Br | C=O.ClC1=C[C@@H](Br)C[C@H]1Cl | 10.6 | 51.1
CCC(=C=N)OC | C=O.CCC#CN | 17.7 | 54.3
COC1N=C(NSC)C=CO1 | C=O.CSNC1C=COC=N1 | 24.8 | 57.0
C/C(=C/N)CC=O | C=C(C)C=N.C=O | 27.5 | 64.7
CC1(OCN)COCO1 | C=O.CC(C=O)OCN | 24.0 | 68.6
CC(C)C(CN)(CCl)OCN | C=O.CC(C)C(N)(CN)CCl | 12.8 | 74.1
C/C(CN)=C(/Cl)CO | C/C(=C/Cl)CN.C=O | 19.7 | 85.6
CO/C(CO)=C(\C)F | C=O.CO/C=C(\C)F | 20.5 | 88.4
COCC(C)(C)C#CCO | C#CC(C)(C)COC.C=O | 19.8 | 89.1
CC(C)(CO)CSN | C=O.CC(C)CSN | 24.3 | 98.4